Computed reactions and their energies (electronic energies, gas phase; products apart)

COC(C)/C(C)=C/SCN

| product | reaction energy (kJ/mol) | kind |
|---|---|---|
| C=N.CO[C@H](C)[C@@H](C)C=S | 108 ± 3 |  |
| C=N.CO[C@H](C)[C@H](C)C=S | 109 ± 3 |  |
| C/C=C(\C)CSCN.C=O | 61 ± 3 | loss of formaldehyde |
| C=N.COC(C)/C(C)=C/S | 103 ± 3 |  |


CCOCC(Cl)=C=S

| product | reaction energy (kJ/mol) | kind |
|---|---|---|
| C/C=[O+]/C/C(Cl)=C/[S-] | 151 ± 9 | [1,5] hydrogen shift |
| CCO/C=C(\Cl)C=S | -52 ± 2 | [1,3] hydrogen shift |
| C=C(Cl)C(=S)OCC | -90 ± 2 | [1,3] shift of a group |
| SC1=C(Cl)COCC1 | -114 ± 2 |  |


O=C(O)n1ccnn1

| product | reaction energy (kJ/mol) | kind |
|---|---|---|
| O=C=O.c1cn[nH]n1 | -42 ± 2 | loss of carbon dioxide |
| O=C(O)n1nccn1 | 6 ± 2 | [1,5] shift of a group |
| O=C=O.c1c[nH]nn1 | -25 ± 2 | loss of carbon dioxide |
| C1=NN=NC1.O=C=O | 72 ± 2 | loss of carbon dioxide |